Reactions found by calculation (gas phase, no zero-point energy; reactants and products apart; closed-shell steps only)

C[C:4](CN1NN1)=[CH2:3].OC[C:1]1=NC=[CH:2]N1 → C[C@@:4]1(CN2NN2)[C@@:1]2(CO)N=C[C@H:2](N2)[CH2:3]1 ([4+2] cycloaddition): formed C1–C4, C2–C3; Ea = 124 ± 4 kJ/mol   ΔE = -24 ± 4 kJ/mol

C(C(=[CH2:3])[CH3:4])N1NN1.OC[C:1]1=[N:2]C=CN1 → OC[C:1]1([CH2:3]C(CN2NN2)=[CH2:4])NC=C[NH:2]1 (addition): broken C4–H5; formed C1–C3, N2–H5; Ea = 200 ± 5 kJ/mol   ΔE = 44 ± 4 kJ/mol

C[NH:1][S:2][C:3]1([CH:4]=O)COC(=O)S1 → C[NH:1][CH:4]=O.O=C1OC[C:3](=[S:2])S1 (fragmentation): broken N1–S2, C3–C4; formed N1–C4; Ea = 177 ± 3 kJ/mol   ΔE = -41 ± 3 kJ/mol

C[NH:1]SC1(C=O)CO[C:2](=[O:3])S1 → C[N:1]1S[C@@]2(C=O)CO[C@:2]1([OH:3])S2 (rearrangement): broken N1–H4; formed N1–C2, O3–H4; Ea = 276 ± 4 kJ/mol   ΔE = 71 ± 3 kJ/mol

CNSC1(C=O)S[C:3](=O)[O:2][CH2:1]1 → CNSC(C=O)(S[CH:3]=O)[CH:1]=[O:2] (rearrangement): broken C1–H4, O2–C3; formed C3–H4; Ea = 369 ± 3 kJ/mol   ΔE = 87 ± 3 kJ/mol

N[C@:1]1(S)C=C[C@H:2]1F → N/[C:1](S)=C/C=[CH:2]/F (ring opening): broken C1–C2; Ea = 99 ± 2 kJ/mol   ΔE = -57 ± 2 kJ/mol

F[C@@H]1C=C[C@]1([NH2:1])[SH:2] → F[C@@H]1C=C[C@]1([NH3+:1])[S-:2] ([1,3] hydrogen shift): broken S2–H3; formed N1–H3; Ea = 143 ± 2 kJ/mol   ΔE = 103 ± 2 kJ/mol

F[C@@H]1C=C[C@:2]1([NH2:1])[SH:3] → FC1C=C[C:2]1=[NH:1].[SH2:3] (loss of hydrogen sulfide): broken N1–H4, C2–S3; formed S3–H4; Ea = 202 ± 2 kJ/mol   ΔE = 66 ± 2 kJ/mol

N[C@@]1([SH:1])[C@H](F)[CH:3]=[CH:2]1 → N[C@@]12[C@H](F)[CH2:3][C@@H:2]1[S:1]2 (rearrangement): broken S1–H4; formed S1–C2, C3–H4; Ea = 239 ± 2 kJ/mol   ΔE = -28 ± 2 kJ/mol

N[C@@:1]1([SH:2])[C@H](F)C=[CH:3]1 → N[C:1](C(F)C=[CH2:3])=[S:2] (rearrangement): broken C1–C3, S2–H4; formed C3–H4; Ea = 246 ± 2 kJ/mol   ΔE = -112 ± 2 kJ/mol

F[C@H]1C=[CH:3][C@:2]1(S)[NH2:1] → FC(C=[CH2:3])[C:2](S)=[NH:1] (rearrangement): broken N1–H4, C2–C3; formed C3–H4; Ea = 269 ± 2 kJ/mol   ΔE = -58 ± 2 kJ/mol

C#C[C:1]1(O)C(COC)=C[O:2]1 → C#C/[C:1](O)=C(\C=[O:2])COC (ring opening): broken C1–O2; Ea = 46 ± 2 kJ/mol   ΔE = -144 ± 2 kJ/mol

C#C[C:1]1(O)[O:2][CH:3]=[C:4]1COC → C#C[C:1](O)=[O:2].COC[C:4]#[CH:3] (retro-[2+2] cycloaddition): broken C1–C4, O2–C3; Ea = 257 ± 2 kJ/mol   ΔE = -2 ± 2 kJ/mol

BC#C[CH2:1][S:2][S:3]C → BC#C[CH:1]=[S:2].C[SH:3] (loss of methanethiol): broken C1–H4, S2–S3; formed S3–H4; Ea = 250 ± 2 kJ/mol   ΔE = 115 ± 2 kJ/mol

CSSC[C:3]#[C:2][BH2:1] → CSSC[C:3]1=[CH:2][BH:1]1 (rearrangement): broken B1–H4; formed B1–C3, C2–H4; Ea = 294 ± 9 kJ/mol   ΔE = -35 ± 2 kJ/mol

BC#CC[S:1][S:2][CH3:3] → BC#CC[SH:1].[S:2]=[CH2:3] (fragmentation): broken S1–S2, C3–H4; formed S1–H4; Ea = 307 ± 2 kJ/mol   ΔE = 142 ± 2 kJ/mol

CS[P:1]1[CH2:2][CH2:3][S:4]1 → CS[P:1]=[S:4].[CH2:2]=[CH2:3] (retro-[2+2] cycloaddition): broken P1–C2, C3–S4; Ea = 168 ± 2 kJ/mol   ΔE = 69 ± 2 kJ/mol

CS[P:1]1C[CH2:2][S:3]1 → CS[PH:1]C[CH:2]=[S:3] (rearrangement): broken P1–S3, C2–H4; formed P1–H4; Ea = 241 ± 2 kJ/mol   ΔE = 79 ± 2 kJ/mol

C=[C:1]=C1C(CC)[S:3][CH2:2]1 → C=[C:1]1C(=[CH2:2])C(CC)[S:3]1 ([1,3] shift of a group): broken C2–S3; formed C1–S3; Ea = 191 ± 9 kJ/mol   ΔE = -69 ± 2 kJ/mol

C=C=[C:1]1[CH2:2][S:3][CH:4]1CC → C=C=[C:1]=[CH2:2].CC[CH:4]=[S:3] (retro-[2+2] cycloaddition): broken C1–C4, C2–S3; Ea = 250 ± 9 kJ/mol   ΔE = 144 ± 3 kJ/mol

O[C@@:2]1(C#[CH:1])CN[C@H:3]1[CH3:4] → O[C:2](=C=[CH2:1])CN[CH:3]=[CH2:4] (rearrangement): broken C2–C3, C4–H5; formed C1–H5; Ea = 249 ± 2 kJ/mol   ΔE = -28 ± 2 kJ/mol

C#C[C@]1(O)C[NH:1][C@H:2]1[CH3:3] → C#CC(O)(C[NH2:1])[CH:2]=[CH2:3] (rearrangement): broken N1–C2, C3–H4; formed N1–H4; Ea = 279 ± 2 kJ/mol   ΔE = -33 ± 2 kJ/mol

C[C@@H]1NC[C@]1([C:2]#[CH:1])[OH:3] → C[C@@H]1NC[C@@]12[C:2](=[CH2:1])[O:3]2 (rearrangement): broken O3–H4; formed C1–H4, C2–O3; Ea = 324 ± 2 kJ/mol   ΔE = 15 ± 2 kJ/mol

C#C[C@@:1]1([OH:2])[C@H](C)N[CH2:3]1 → C#C[C:1](C(C)N[CH3:3])=[O:2] (rearrangement): broken C1–C3, O2–H4; formed C3–H4; Ea = 333 ± 2 kJ/mol   ΔE = -56 ± 2 kJ/mol

CN[C@H]1[O:2][C@@H:3]1C.O=c1oocc1[SiH3:1] → CNC([O:2][SiH2:1]c1cooc1=O)[CH2:3]C (two become one): broken Si1–H4, O2–C3; formed Si1–O2, H4–C3; Ea = 194 ± 4 kJ/mol   ΔE = -281 ± 4 kJ/mol

C=C[C@@H:1]1[CH2:2][C@H:3](C[SiH3])[CH2:4]1 → C=C[CH:1]=[CH2:2].[SiH3]C[CH:3]=[CH2:4] (retro-[2+2] cycloaddition): broken C1–C4, C2–C3; Ea = 243 ± 9 kJ/mol   ΔE = 76 ± 2 kJ/mol

C#CC(=[C:1]=NN)[CH2:2][CH2:3][OH:4] → C#CC(/[CH:1]=N/N)=[CH2:2].[CH2:3]=[O:4] (loss of formaldehyde): broken C2–C3, O4–H5; formed C1–H5; Ea = 179 ± 3 kJ/mol   ΔE = 26 ± 3 kJ/mol

C#C[C:1](CC[OH:3])=[C:2]=NN → C#C[CH:1]1CC[O:3]/[C:2]1=N\N (rearrangement): broken O3–H4; formed C1–H4, C2–O3; Ea = 240 ± 3 kJ/mol   ΔE = -121 ± 3 kJ/mol

C#CC(CCO)=[C:1]=N[NH2:2] → C#C/C(CCO)=[CH:1]\N=[NH:2] ([1,3] hydrogen shift): broken N2–H3; formed C1–H3; Ea = 241 ± 3 kJ/mol   ΔE = -38 ± 3 kJ/mol

NN=C=C(CC[OH:3])[C:2]#[CH:1] → NN=C=C1CC[O:3][C:2]1=[CH2:1] (rearrangement): broken O3–H4; formed C1–H4, C2–O3; Ea = 248 ± 3 kJ/mol   ΔE = -112 ± 3 kJ/mol

OCCC(C#[CH:1])=[C:2]=N[NH2:3] → OCCC1=C=[CH:1][NH:3]N=[CH:2]1 (rearrangement): broken N3–H4; formed C1–N3, C2–H4; Ea = 392 ± 4 kJ/mol   ΔE = -102 ± 3 kJ/mol

C=NC1CC([CH3:1])=C(C=[O:2])C1=S → C=NC1CC(=[CH2:1])/C(=C\[OH:2])C1=S ([1,5] hydrogen shift): broken C1–H3; formed O2–H3; Ea = 135 ± 3 kJ/mol   ΔE = 41 ± 3 kJ/mol

C=N[CH:1]1C(=[S:3])C(C=O)=C(C)[CH2:2]1 → C=N[CH:1]1/C(=C(/C=O)C(C)=[CH2:2])[S:3]1 ([1,5] shift of a group): broken C1–C2; formed C1–S3; Ea = 214 ± 3 kJ/mol   ΔE = 119 ± 3 kJ/mol

CC1=C(C=O)C(=[S:4])C([N:2]=[CH2:1])[CH2:3]1 → CC1=[CH:3]C2C(=C1C=O)[S:4][CH2:1][NH:2]2 (rearrangement): broken C3–H5; formed C1–S4, N2–H5; Ea = 232 ± 3 kJ/mol   ΔE = -33 ± 3 kJ/mol